Calculated start, saddle point and product (gas phase, no zero-point energy; ±0.3 kcal/mol)

C#C/C(=C/O)C(C)O → C#C/C(C=O)=C/C.O (loss of water)

16
reactant, positions in Å
C -2.394 -1.580 0.613
C -1.286 -1.214 0.295
C -0.010 -0.715 -0.097
C 1.069 -1.510 0.046
O 2.342 -1.216 -0.259
C 0.000 0.706 -0.606
C -0.178 1.706 0.523
O 1.237 0.933 -1.296
H -3.357 -1.925 0.896
H 0.955 -2.508 0.444
H 2.339 -0.341 -0.679
H -0.820 0.813 -1.320
H 0.647 1.621 1.228
H -0.215 2.725 0.134
H -1.110 1.509 1.049
H 1.337 1.876 -1.432

16
transition state, 34.0 kcal/mol above the reactant
C -2.517 -2.041 -0.123
C -1.486 -1.416 -0.014
C -0.288 -0.667 0.137
C 0.934 -1.298 0.420
O 2.047 -0.759 0.164
C -0.250 0.709 -0.236
C 0.330 1.735 0.694
O 1.014 0.733 -1.556
H -3.415 -2.597 -0.223
H 0.917 -2.323 0.802
H 1.644 0.169 -0.947
H -1.113 1.053 -0.794
H 1.237 1.373 1.170
H 0.518 2.685 0.194
H -0.418 1.917 1.467
H 1.406 1.611 -1.615

16
product, 3.5 kcal/mol relative to the reactant
C -2.546 -2.479 -0.187
C -1.706 -1.633 0.002
C -0.659 -0.684 0.227
C 0.700 -1.266 0.323
O 1.737 -0.654 0.170
C -0.927 0.631 0.383
C 0.043 1.722 0.678
O 2.264 1.558 -1.650
H -3.301 -3.206 -0.353
H 0.721 -2.345 0.543
H 2.221 0.819 -1.032
H -1.969 0.916 0.302
H 0.924 1.359 1.200
H 0.390 2.179 -0.250
H -0.444 2.494 1.270
H 3.112 1.469 -2.084

Bond lengths, start to saddle to product (Å; atoms in order): O5-H11 0.97, 1.50, 1.96; C6-O8 1.43, 1.83, 3.90; O8-H11 1.79, 1.04, 0.96